Calculated reaction energies (electronic energies, gas phase; products apart; ±0.03 eV)

Start: C=C=CC(C)(CN)[SiH2]O
  C#CC.C/C(=C\N)[SiH2]O   energy change +0.56 eV
  CC1=CC(C)(CN)[SiH2]O1   energy change -1.06 eV
  C=C/C=C(\C)CN.O=[SiH2]   energy change +1.23 eV
  C=C1CC(C)(CN)[SiH2]O1   energy change -0.93 eV
  C#CC.C/C(CN)=[SiH]\O   energy change +1.93 eV
  C=C=CC(C)[SiH2]O.C=N   energy change +0.95 eV
  NCC1([SiH2]O)C=CCC1   energy change -1.27 eV